Computed reactions, easiest found (electronic energies, gas phase; products apart; closed-shell steps only)

Reactant: C=CCN(C=O)CCC(=O)O
Product: C=CCO/C=N/CCC(=O)O
Barrier: 2.43 ± 0.03 eV
Reaction energy: 0.76 ± 0.03 eV

Reactant: C=CCN(C=O)CCC(=O)O
Product: O=CN1C=CCC(O)(O)CC1
Barrier: 2.75 ± 0.03 eV
Reaction energy: 0.13 ± 0.03 eV

Reactant: C=CCN(C=O)CCC(=O)O
Product: C=CCN(C=O)CC=C(O)O
Barrier: 3.39 ± 0.03 eV
Reaction energy: 0.75 ± 0.03 eV

Reactant: C=CCN(C=O)CCC(=O)O
Product: C=CCN(C=O)CC.O=C=O
Barrier: 3.43 ± 0.03 eV
Reaction energy: -0.21 ± 0.03 eV

Reactant: C=CCN(C=O)CCC(=O)O
Product: O=CN1CCCC1CC(=O)O
Barrier: 4.54 ± 0.04 eV
Reaction energy: -0.85 ± 0.03 eV


Reactant: CC(=O)CCN(C=O)CN
Product: C=N.CC(=O)CC/N=C/O
Barrier: 1.84 ± 0.03 eV
Reaction energy: 1.40 ± 0.03 eV

Reactant: CC(=O)CCN(C=O)CN
Product: C=CC(C)=O.NC/N=C/O
Barrier: 2.05 ± 0.03 eV
Reaction energy: 1.47 ± 0.03 eV

Reactant: CC(=O)CCN(C=O)CN
Product: C=N.CC(=O)CCNC=O
Barrier: 2.86 ± 0.03 eV
Reaction energy: 0.83 ± 0.03 eV

Reactant: CC(=O)CCN(C=O)CN
Product: C=C(O)CCN(C=O)CN
Barrier: 3.06 ± 0.03 eV
Reaction energy: 0.56 ± 0.03 eV

Reactant: CC(=O)CCN(C=O)CN
Product: CCN(C=O)CNC(C)=O
Barrier: 3.42 ± 0.03 eV
Reaction energy: -0.64 ± 0.03 eV

Reactant: CC(=O)CCN(C=O)CN
Product: CC1(O)CCN(CN)C1=O
Barrier: 3.75 ± 0.09 eV
Reaction energy: -0.41 ± 0.03 eV

Reactant: CC(=O)CCN(C=O)CN
Product: C.NCN(C=O)CC=C=O
Barrier: 3.93 ± 0.03 eV
Reaction energy: 1.22 ± 0.03 eV


Reactant: C#CCCN(C=O)CC(F)F
Product: C#CC=C.O/C=N/CC(F)F
Barrier: 2.54 ± 0.03 eV
Reaction energy: 1.31 ± 0.03 eV

Reactant: C#CCCN(C=O)CC(F)F
Product: OC1C=C=CCN1CC(F)F
Barrier: 2.75 ± 0.03 eV
Reaction energy: 1.53 ± 0.03 eV

Reactant: C#CCCN(C=O)CC(F)F
Product: FC(F)CN1CC=C=COC1
Barrier: 3.44 ± 0.03 eV
Reaction energy: 1.45 ± 0.03 eV

Reactant: C#CCCN(C=O)CC(F)F
Product: C#CCC/N=C/O.C=C(F)F
Barrier: 3.54 ± 0.03 eV
Reaction energy: 1.54 ± 0.03 eV

Reactant: C#CCCN(C=O)CC(F)F
Product: C#CC=C.O=CNCC(F)F
Barrier: 3.60 ± 0.03 eV
Reaction energy: 0.81 ± 0.03 eV

Reactant: C#CCCN(C=O)CC(F)F
Product: C#CCC/N=C\O.C=C(F)F
Barrier: 3.94 ± 0.03 eV
Reaction energy: 1.75 ± 0.03 eV